Computed reactions, easiest found (electronic energies, gas phase; products apart; closed-shell steps only; from a machine-learned potential, ±3 kJ/mol)

Reactions of CC(=O)C/C=N\C(C)=O
* CC1=N[C@H]2C[C@@](C)(O1)O2, Ea = 135 kJ/mol, energy change 48 kJ/mol
* C=C/N=C(/C)OC(C)=O, Ea = 156 kJ/mol, energy change 15 kJ/mol  ([1,5] shift of a group)
* CC(=O)/N=C\C=C(\C)O, Ea = 258 kJ/mol, energy change 23 kJ/mol  ([1,3] hydrogen shift)
* C.CC(=O)/C=C/N=C=O, Ea = 291 kJ/mol, energy change 29 kJ/mol  (loss of methane)
* C=C(O)/N=C\CC(C)=O, Ea = 295 kJ/mol, energy change 81 kJ/mol  ([1,3] hydrogen shift)

Reactions of COCCC(=O)/N=C\B(O)O
* COCC1O/C1=N/CB(O)O, Ea = 326 kJ/mol, energy change 137 kJ/mol

Reactions of CC#C/C=N\C(=O)Cc1ccccc1
* CC1=C=CN=C(Cc2ccccc2)O1, Ea = 139 kJ/mol, energy change 89 kJ/mol  (ring closure (ring of 6))

Reactions of CS(=O)(=O)/C=N\C(=O)CCC#N
* C=S1(=O)C=NC(O)(CCC#N)O1, Ea = 225 kJ/mol, energy change 171 kJ/mol
* C=S(=O)(O)/C=N\C(=O)CCC#N, Ea = 266 kJ/mol, energy change 185 kJ/mol  ([1,3] hydrogen shift)
* CO/C(CCC#N)=N\C=S(=O)=O, Ea = 358 kJ/mol, energy change 151 kJ/mol  ([1,5] shift of a group)

Reactions of O=C(CF)/N=C/OC(F)(F)F
* O=CN(C(=O)CF)C(F)(F)F, Ea = 261 kJ/mol, energy change -28 kJ/mol  ([1,3] shift of a group)
* [O-]C(=C\F)/[NH+]=C/OC(F)(F)F, Ea = 273 kJ/mol, energy change 168 kJ/mol  ([1,3] hydrogen shift)
* OC(=C/F)/N=C/OC(F)(F)F, Ea = 293 kJ/mol, energy change 69 kJ/mol  ([1,3] hydrogen shift)
* FC1O/C1=N/COC(F)(F)F, Ea = 304 kJ/mol, energy change 136 kJ/mol

Reactions of C=NC(=O)COC(C)=O
* C=O.CC(=O)CN=C=O, Ea = 265 kJ/mol, energy change 65 kJ/mol  (loss of formaldehyde)
* CC12OCN=C(CO1)O2, Ea = 275 kJ/mol, energy change 173 kJ/mol
* C=N/C(O)=C\OC(C)=O, Ea = 292 kJ/mol, energy change 72 kJ/mol  ([1,3] hydrogen shift)
* C=[NH+]/C([O-])=C\OC(C)=O, Ea = 293 kJ/mol, energy change 133 kJ/mol  ([1,3] hydrogen shift)
* C=C=O.C=NC(=O)CO, Ea = 328 kJ/mol, energy change 161 kJ/mol  (loss of ketene)
* C=NC(=O)C=O.C[C]O, Ea = 430 kJ/mol, energy change 365 kJ/mol

Reactions of C=CC/C=N\C(=O)CNC(C)=O
* CC(=O)NCC1=N[C@@H]2C[C@@H](C2)O1, Ea = 227 kJ/mol, energy change 10 kJ/mol
* CC(=O)NCC1(O)CC=CC=N1, Ea = 244 kJ/mol, energy change -39 kJ/mol
* C=CCCN=C=O.C=NC(C)=O, Ea = 262 kJ/mol, energy change 100 kJ/mol
* C=CCC=N.C=NC(C)=O.[C-]#[O+], Ea = 338 kJ/mol, energy change 183 kJ/mol
* C.C=CC/C=N\C(=O)CN=C=O, Ea = 377 kJ/mol, energy change 81 kJ/mol  (loss of methane)

Reactions of O=C(CF)/N=C\c1cccs1
* O=C=N/C=C1/SC=CC1CF, Ea = 259 kJ/mol, energy change 21 kJ/mol  ([1,5] shift of a group)
* O/C(CF)=N\C1C2=C1SC=C2, Ea = 294 kJ/mol, energy change 263 kJ/mol